Isomers by computed energy, eV (gas phase, no zero-point energy; best shapes found; ±0.03 eV)

CN[SiH](F)CC(N)=C=C(C)C < CC(C)=C=C(N)CN(C)[SiH2]F < CC(C)=C=C(N)C[SiH2]N(C)F
0.00, 0.75, 4.56

CC1=C(C)CC(F)C1 < C=C1CCCC(F)C1 < CC1(C)C=CC(F)C1 < C[C@@]12C[C@H](F)C[C@@H]1C2
0.00, 0.01, 0.18, 0.43

C=NC(=C)C=C=C=NC < C=NC#CCC(=C)N=C < C=NC#CCC1=NCC1 < C=N[C][C@]12C[C@@]1(N=C)C2
0.00, 0.03, 0.10, 1.37

C=COC1CC=C(N)S1 < N/C(=C/CC=S)CC=O < C=CO/C=C\CC(N)=S < C=CO/C=C/CC(N)=S ≈ C=COC/C=C\C(N)=S < C=COC(S)CC=C=N
0.00, 0.10, 0.12, 0.19, 0.19, 1.22

Cc1ccnc(C)n1 < C=C1N=C(C)C=CN1 < C=C1N=CC=C(C)N1 < C=C=N/C(C)=C\C=N < CC1=C[C@@H]2N[C@@]23CN13
0.00, 1.03, 1.04, 2.41, 3.90

CC[C@@H]1C[C@@]2(Br)CN=C[C@@H]12 < C=NC/C(=C\CC)C(=C)Br < C=NCC1=C(Br)CC1CC < C=[NH+][CH-]C1=C(Br)CC1CC
0.00, 0.95, 1.08, 1.91